Calculated relative energies of isomers, kJ/mol (electronic energies, gas phase; best shapes found; machine-learned potential, ±1.8 kJ/mol)

CC(N)N=C=O < NC1CC(=O)N1 < C=C(O)/N=C/N < C=C(O)/N=C\N < NC1CC(O)=N1
0, 35, 70, 73, 99